Calculated barriers (gas phase, electronic energies; from a machine-learned potential, ±3 kJ/mol)

O=CC/C([O:3][CH2:2][CH3:1])=[CH:4]/F → O=CCC(=[O:3])[CH2:4]F.[CH2:1]=[CH2:2] (loss of ethylene): broken C1–H5, C2–O3; formed C4–H5; barrier 203 kJ/mol

CCO/C(=[CH:1]\F)[CH2:2][CH:3]=[O:4] → CCOC1=[CH:2][CH2:3][O:4][CH:1]1F (rearrangement): broken C2–H5; formed C1–O4, C3–H5; barrier 272 kJ/mol

CCO/[C:1](=[CH:2]\F)[CH2:3]C=[O:4] → CCO[C@@H:1]1[C@H:2](F)[O:4]C=[CH:3]1 (rearrangement): broken C3–H5; formed C1–H5, C2–O4; barrier 286 kJ/mol